Easiest reactions found, calculated (electronic energies, gas phase; products apart; closed-shell steps only; ±0.6 kcal/mol)

CBCO/C=C(\C)O

| product | reaction energy (kcal/mol) | barrier (kcal/mol) | kind |
|---|---|---|---|
| CBCOCC(C)=O | -11.4 | 57.8 | [1,3] hydrogen shift |
| C=C=COCBC.O | 27.8 | 85.5 | loss of water |
| C.CBCOC=C=O | 24.9 | 94.0 | loss of methane |